Calculated barriers (gas phase, electronic energies)

BC[C@@]1(C)[C@H](C=O)C[C@@H]1Cl
→ BCC(=C)C(Cl)C/C=C\O: barrier 42 ± 1 kcal/mol
→ BC/C(C)=C/C=O.C=CCl: barrier 65 ± 2 kcal/mol  (retro-[2+2] cycloaddition)
→ B/C=C(/C)C(Cl)CCC=O: barrier 67 ± 1 kcal/mol
→ B/C=C(\C)C(Cl)CCC=O: barrier 69 ± 1 kcal/mol
→ B/C=C(\C)C(C=O)CCCl: barrier 76 ± 1 kcal/mol


C[C@@H](Cl)[C@H](CO)N1N=CO1
→ C[C@@H](Cl)[C@H](CO)/N=N/C=O: barrier 17 ± 1 kcal/mol  (ring opening)